Ring opening: 6 computed examples (electronic energies, gas phase; closed-shell steps only)

(barrier, reaction energy; kJ/mol)
N#CSC1=CCC1 → C=CC(=C)SC#N: 143 ± 2, -36 ± 2
CC1=CSC1CCCBr → C/C(C=S)=C\CCCBr: 111 ± 3, -13 ± 3
COB(C)C1NNS1 → COB(C)/C=[NH+]/N[S-]: 105 ± 9, -23 ± 2
NC1=C2C(S)N2N1 → N=C(N)C1=NC1S: 44 ± 2, -277 ± 2
CBC1=C[C@H](C)[C@@H]1C → CBC(=C/C)/C=C/C: 140 ± 2, -37 ± 2
C=C(O)[C@]1(F)O[C@H]1C → C=C(O)[C-](F)/[O+]=C\C: 253 ± 2, 201 ± 2